Calculated reaction path (gas phase, electronic energies; ±0.5 kcal/mol)

N#C/C=C\C(F)F → N#CC(F)/C=C/F ([1,3] shift of a group)

10
reactant, positions in Å
C 0.340 0.548 -0.528
C 1.192 -0.147 0.231
C 0.755 -1.070 1.234
N 0.415 -1.815 2.053
C -1.143 0.439 -0.417
F -1.658 1.658 -0.120
F -1.652 0.076 -1.622
H 0.707 1.239 -1.273
H 2.259 -0.039 0.114
H -1.480 -0.274 0.332

10
transition state, 73.8 kcal/mol above the reactant
C 0.332 0.120 -0.924
C 0.945 0.117 0.315
C 0.545 -0.758 1.377
N 0.290 -1.547 2.186
C -1.043 0.065 -0.771
F -0.624 1.326 0.847
F -1.812 0.544 -1.701
H 0.760 0.647 -1.759
H 1.911 0.586 0.444
H -1.568 -0.486 -0.006

10
product, 12.9 kcal/mol relative to the reactant
C 0.024 0.481 -0.756
C 0.812 0.422 0.508
C 0.300 -0.579 1.460
N -0.104 -1.383 2.186
C -1.074 -0.236 -0.952
F 0.795 1.660 1.127
F -1.750 -0.153 -2.096
H 0.386 1.151 -1.521
H 1.856 0.187 0.301
H -1.509 -0.933 -0.250

Bond lengths, start to saddle to product (Å; atoms in order): C5–F6 1.36, 2.09, 3.38; C2–F6 3.39, 2.05, 1.38